Computed reactions, easiest found (electronic energies, gas phase; products apart; closed-shell steps only)

# CC(C)=CC(C)(N)F
- CC(=N)C=C(C)C.F: activation energy 150 ± 2 kJ/mol, ΔE 56 ± 2 kJ/mol  (loss of hydrogen fluoride)
- C=C(N)C=C(C)C.F: activation energy 165 ± 3 kJ/mol, ΔE 71 ± 2 kJ/mol  (loss of hydrogen fluoride)
- CC(C)=C=C(C)N.F: activation energy 197 ± 2 kJ/mol, ΔE 127 ± 2 kJ/mol  (loss of hydrogen fluoride)
- C=C(F)C=C(C)C.N: activation energy 325 ± 2 kJ/mol, ΔE 93 ± 2 kJ/mol  (loss of ammonia)
- CC(C)[C@@H]1N[C@]1(C)F: activation energy 339 ± 2 kJ/mol, ΔE 65 ± 2 kJ/mol
- C.C=C(C)/C=C(\N)F: activation energy 356 ± 2 kJ/mol, ΔE 96 ± 2 kJ/mol  (loss of methane)
- C.CC(C)=CC(=N)F: activation energy 436 ± 2 kJ/mol, ΔE 54 ± 2 kJ/mol  (loss of methane)
# C=C=CCC(O)Cl
- C=C=CCC=O.Cl: activation energy 147 ± 2 kJ/mol, ΔE 51 ± 2 kJ/mol  (loss of hydrogen chloride)
- C=CC=C.O=CCl: activation energy 172 ± 2 kJ/mol, ΔE -2 ± 2 kJ/mol  (loss of butadiene)
- C=C=C/C=C/O.Cl: activation energy 198 ± 2 kJ/mol, ΔE 68 ± 2 kJ/mol  (loss of hydrogen chloride)
- CC1=CCC(Cl)O1: activation energy 238 ± 2 kJ/mol, ΔE -113 ± 2 kJ/mol
- C=C=CC.O=CCl: activation energy 380 ± 2 kJ/mol, ΔE 51 ± 2 kJ/mol
# CC1(C)CC1NO
- CC(C)(O)CC=N: activation energy 217 ± 2 kJ/mol, ΔE -203 ± 2 kJ/mol
- CC(C)(C)/C=N/O: activation energy 262 ± 2 kJ/mol, ΔE -85 ± 2 kJ/mol
- CC(C)(C)/C=[NH+]/[O-]: activation energy 284 ± 2 kJ/mol, ΔE -31 ± 2 kJ/mol
# CC#CSC1(C)CC1=O
- CC(=C=O)CC(C)=C=S: activation energy 141 ± 3 kJ/mol, ΔE -130 ± 3 kJ/mol
- C=C(C)C(=O)SC#CC: activation energy 150 ± 3 kJ/mol, ΔE -123 ± 3 kJ/mol
- CC1=CC1=O.CC=C=S: activation energy 171 ± 3 kJ/mol, ΔE 52 ± 3 kJ/mol
- CC(=C=S)OC1=C(C)C1: activation energy 185 ± 3 kJ/mol, ΔE 92 ± 3 kJ/mol  ([3,3] sigmatropic shift)
- C=C1CC1=O.CC=C=S: activation energy 211 ± 3 kJ/mol, ΔE 100 ± 3 kJ/mol
# C[C@@H]1C(O)=N[C@@]2(F)C[C@@H]12
- C[C@@H]1C(=O)N[C@@]2(F)C[C@@H]12: activation energy 175 ± 3 kJ/mol, ΔE -44 ± 3 kJ/mol  ([1,3] hydrogen shift)
- C=C/C(F)=N\C(O)=C\C: activation energy 237 ± 9 kJ/mol, ΔE 44 ± 3 kJ/mol
- CC1=C(O)N=C(F)CC1: activation energy 237 ± 3 kJ/mol, ΔE -54 ± 3 kJ/mol
- C[C@H]1C=CC(F)=N[C@H]1O: activation energy 268 ± 3 kJ/mol, ΔE -32 ± 3 kJ/mol
- CC1C=C(CF)N=C1O: activation energy 269 ± 9 kJ/mol, ΔE -30 ± 3 kJ/mol
- CC1(O)C=CCC(F)=N1: activation energy 282 ± 3 kJ/mol, ΔE -43 ± 3 kJ/mol
- C[C@@H]1C(O)=NC2=C[C@H]21.F: activation energy 375 ± 3 kJ/mol, ΔE 258 ± 3 kJ/mol  (loss of hydrogen fluoride)
# C=C(N)[C@@H]1CC[C@@H]1O
- C/C(N)=C\CCC=O: activation energy 112 ± 2 kJ/mol, ΔE -50 ± 2 kJ/mol
- CC(=N)[C@@H]1CC[C@@H]1O: activation energy 275 ± 2 kJ/mol, ΔE -22 ± 2 kJ/mol  ([1,3] hydrogen shift)
- C=C(N)C(C=O)CC: activation energy 320 ± 2 kJ/mol, ΔE -54 ± 2 kJ/mol